Lowest calculated barriers found (gas phase, no zero-point energy; reactants and products apart; ±3 kJ/mol)

reaction, barrier, reaction energy (kJ/mol)
CCOC/C(N)=C\O >> C=C(N)C=O.CCO  145  1
CCOC/C(N)=C\O >> CCOCC(=N)CO  274  -20
CCOC/C(N)=C\O >> CCO/C=C(\[NH3+])[CH-]O  323  267
CCOC/C(N)=C\O >> CCOC.[NH2+]=C=C[O-]  343  208
CCOC/C(N)=C\O >> NC1(CO)CCOC1  353  -58
COC(C)C=O.NSC1C=N1 >> CO[C@@H](C)[C@@H](O)N1C=C1SN  148  39
COC(C)C=O.NSC1C=N1 >> CCOC.O=CNSC1C=N1  308  -45
C[C@@H]1[C@H]2C=C2C(=S)[C@]1(C)O >> CC(=O)C(C)/C=C/C#CS  176  -112
C[C@@H]1[C@H]2C=C2C(=S)[C@]1(C)O >> C=C(O)[C@H](C)[C@H]1CC1=C=S  193  -53
C[C@@H]1[C@H]2C=C2C(=S)[C@]1(C)O >> C/C=C(/C)O.S=C=C1C=C1  202  161
C[C@@H]1[C@H]2C=C2C(=S)[C@]1(C)O >> C=C1C=C(C)C(C)(O)C1=S  225  -238
C[C@@H]1[C@H]2C=C2C(=S)[C@]1(C)O >> C/C=C/C=C/C(=S)C(C)=O  265  -202
C[C@@H]1[C@H]2C=C2C(=S)[C@]1(C)O >> CCC1C=C1C(=S)C(C)=O  346  -43